Calculated reaction energies (electronic energies, gas phase; closed-shell steps only; from a machine-learned potential, ±0.9 kcal/mol)

C=CCC(=O)Cc1ccc(Cl)cc1

| product | reaction energy (kcal/mol) | kind |
|---|---|---|
| O=C1CC2=C[C@H]3C(Cl)=C[C@@H]2C[C@H]3C1 | 30.4 |  |
| C=CCC1=C[C@H]2C=CC(Cl)=C[C@@H]2O1 | 43.3 |  |